Computed reactant, transition state and product (gas phase, electronic energies; from a machine-learned potential, ±0.03 eV)

CCC(=O)/C(=C/N)N1CS1 → CCC(=O)/C(C=N)=N/CS

20
reactant, positions in Å
C -3.21 -0.72 0.46
C -1.77 -0.34 0.73
C -0.94 -0.28 -0.54
O -1.44 -0.47 -1.63
C 0.51 0.00 -0.39
C 1.27 -0.07 -1.51
N 2.62 0.10 -1.62
N 0.93 0.31 0.94
C 1.91 1.33 1.14
S 2.54 -0.31 1.53
H -3.69 0.00 -0.20
H -3.27 -1.69 -0.03
H -3.77 -0.76 1.39
H -1.28 -1.03 1.42
H -1.70 0.64 1.21
H 0.73 -0.26 -2.43
H 3.04 -0.21 -2.47
H 3.16 -0.06 -0.78
H 1.74 1.96 2.00
H 2.34 1.81 0.26

20
transition state, 0.28 eV above the reactant
C -3.23 -0.86 0.43
C -1.82 -0.37 0.72
C -1.01 -0.16 -0.53
O -1.47 -0.31 -1.65
C 0.41 0.27 -0.36
C 1.22 0.08 -1.53
N 2.50 -0.14 -1.46
N 0.78 0.68 0.83
C 2.06 1.29 1.04
S 3.01 -0.19 1.46
H -3.77 -0.15 -0.18
H -3.21 -1.81 -0.11
H -3.78 -1.01 1.36
H -1.26 -1.07 1.36
H -1.82 0.56 1.28
H 0.72 -0.01 -2.48
H 3.00 -0.40 -2.30
H 2.96 -0.25 -0.49
H 1.98 1.96 1.89
H 2.45 1.83 0.17

20
product, -0.53 eV relative to the reactant
C -3.26 -0.86 0.45
C -1.84 -0.39 0.72
C -1.04 -0.23 -0.54
O -1.48 -0.47 -1.64
C 0.39 0.25 -0.41
C 1.18 0.20 -1.67
N 2.44 -0.00 -1.66
N 0.75 0.67 0.74
C 2.08 1.19 0.98
S 3.16 -0.10 1.64
H -3.79 -0.14 -0.18
H -3.26 -1.81 -0.08
H -3.80 -0.98 1.38
H -1.30 -1.08 1.37
H -1.82 0.56 1.26
H 0.60 0.32 -2.58
H 2.80 -0.02 -2.61
H 3.36 -0.68 0.45
H 2.01 1.94 1.76
H 2.55 1.61 0.09

Bond lengths, start to saddle to product (Å; atoms in order): N7–H18 1.01, 1.08, 2.40; N8–S10 1.82, 2.47, 2.68; S10–H18 2.41, 1.95, 1.34


C[C@@H]1C(=N)C[C@H]1N=O → C=CC(=N)C/C=N/O

16
reactant, positions in Å
C -1.49 -1.02 -0.32
C -0.48 0.10 -0.41
C 0.90 -0.18 -1.01
N 1.36 -0.93 -1.92
C 1.59 0.62 0.06
C 0.28 0.54 0.88
N -0.19 1.84 1.38
O -0.55 1.81 2.53
H -1.05 -1.90 0.15
H -2.36 -0.71 0.25
H -1.83 -1.31 -1.32
H -0.90 0.99 -0.88
H 0.61 -1.40 -2.42
H 2.49 0.20 0.51
H 1.78 1.65 -0.26
H 0.28 -0.21 1.67

16
transition state, 1.84 eV above the reactant
C -1.57 -0.64 -0.29
C -0.45 0.08 -0.74
C 0.99 -0.30 -0.93
N 1.50 -1.30 -1.54
C 1.70 0.66 -0.01
C 0.59 0.54 1.00
N -0.34 1.45 1.26
O -1.38 0.87 1.81
H -1.43 -1.69 -0.04
H -1.69 -0.01 0.85
H -2.52 -0.40 -0.75
H -0.64 1.09 -1.11
H 0.77 -1.85 -1.99
H 2.68 0.34 0.32
H 1.73 1.67 -0.43
H 0.49 -0.43 1.49

16
product, -0.48 eV relative to the reactant
C -1.45 -1.05 -1.81
C -0.60 -0.12 -1.36
C 0.76 -0.42 -0.85
N 1.47 -1.42 -1.17
C 1.31 0.57 0.15
C 0.46 0.65 1.38
N -0.19 1.71 1.63
O -0.97 1.70 2.77
H -1.19 -2.10 -1.80
H -0.87 0.82 3.19
H -2.43 -0.78 -2.17
H -0.91 0.92 -1.33
H 1.00 -1.98 -1.88
H 2.32 0.26 0.41
H 1.34 1.56 -0.30
H 0.39 -0.23 2.03

Changing bonds at start, saddle and product (Å; atoms numbered as listed): C1–H10 1.09, 1.31, 5.36; C2–C6 1.56, 2.08, 3.04; O8–H10 3.86, 1.35, 0.97